Isomers by computed energy, kJ/mol (gas phase, electronic energies; best shapes found; from a machine-learned potential, ±3 kJ/mol)

C[C@@H]1[C@@H](C)N[C@H](N)O[C@H]1C < C[C@H]([C@@H](C)/N=C/N)[C@H](C)O < C[C@H]([C@@H](C)NC=N)[C@H](C)O < C[C@H]([C@@H](C)N)[C@H](C)OC=N < C/C=C(\C)[C@@H](C)N[C@H](N)O
0, 19, 30, 43, 48

O[C@H]1CC=C[C@@H](CCCl)C1 < C[C@H]1C[C@@H](CCCl)C=CO1 < C=CCC(CC=O)CCCl < C=CCC(/C=C/O)CCCl
0, 12, 57, 96